Computed reactions, easiest found (gas phase, electronic energies; products apart; closed-shell steps only; from a machine-learned potential)

Reactions of C=NCC(C)(OC)OCC
  C=NCC(=C)OCC.CO   ΔE 89 ± 3 kJ/mol, barrier 276 ± 3 kJ/mol  (loss of methanol)
  C=C(OC)OCC.C=NC   ΔE 98 ± 3 kJ/mol, barrier 277 ± 3 kJ/mol
  C=NCC(=C)OC.CCO   ΔE 89 ± 3 kJ/mol, barrier 277 ± 3 kJ/mol  (loss of ethanol)
  C=NCC(C)=O.CCOC   ΔE 39 ± 3 kJ/mol, barrier 316 ± 3 kJ/mol
  C=N/C=C(/C)OC.CCO   ΔE 74 ± 3 kJ/mol, barrier 317 ± 3 kJ/mol  (loss of ethanol)
  C=NCCC.COC(C)=O   ΔE -53 ± 3 kJ/mol, barrier 373 ± 3 kJ/mol
  C#[N+][CH2-].CC.COC(C)=O   ΔE 209 ± 3 kJ/mol, barrier 414 ± 9 kJ/mol

Reactions of C=C(F)C(=S)C(C)(C)S
  CC1(C)[SH+]CC(F)=C1[S-]   ΔE 121 ± 3 kJ/mol, barrier 156 ± 3 kJ/mol  (ring closure (ring of 5))
  C=C(C)S.CC(F)=C=S   ΔE 138 ± 3 kJ/mol, barrier 287 ± 3 kJ/mol
  C#CC(=S)C(C)(C)S.F   ΔE 101 ± 3 kJ/mol, barrier 313 ± 3 kJ/mol  (loss of hydrogen fluoride)

Reactions of FC1(CNS)CCC1
  F.SNC=C1CCC1   ΔE 77 ± 2 kJ/mol, barrier 280 ± 2 kJ/mol  (loss of hydrogen fluoride)
  N=CC1(F)CCC1.S   ΔE 31 ± 2 kJ/mol, barrier 297 ± 9 kJ/mol  (loss of hydrogen sulfide)
  C=C.C=C(F)CNS   ΔE 116 ± 2 kJ/mol, barrier 304 ± 9 kJ/mol  (retro-[2+2] cycloaddition)

Reactions of C#CC(C)C(C)=O
  Cc1ccoc1C   ΔE -129 ± 1 kJ/mol, barrier 243 ± 1 kJ/mol
  CC1=C=COC1C   ΔE 152 ± 1 kJ/mol, barrier 262 ± 1 kJ/mol
  C#C/C(C)=C(\C)O   ΔE 22 ± 1 kJ/mol, barrier 278 ± 1 kJ/mol  ([1,3] hydrogen shift)
  C=C=CC.C=C=O   ΔE 112 ± 1 kJ/mol, barrier 289 ± 1 kJ/mol  (loss of ketene)
  C#CC(C)C(=C)O   ΔE 48 ± 1 kJ/mol, barrier 293 ± 1 kJ/mol  ([1,3] hydrogen shift)
  CC1(C)C=C=CO1   ΔE 163 ± 1 kJ/mol, barrier 303 ± 1 kJ/mol

Reactions of CO/C(N)=C\[SiH3]
  C#CN.CO[SiH3]   ΔE 85 ± 2 kJ/mol, barrier 213 ± 2 kJ/mol
  CO.N=C=C[SiH3]   ΔE 94 ± 2 kJ/mol, barrier 237 ± 2 kJ/mol  (loss of methanol)
  COC(=N)C=[SiH2].[H][H]   ΔE 182 ± 2 kJ/mol, barrier 288 ± 2 kJ/mol  (loss of hydrogen)
  NC1=C[SiH2]CO1.[H][H]   ΔE 36 ± 2 kJ/mol, barrier 303 ± 2 kJ/mol  (loss of hydrogen)

Reactions of CCC(C)(C)C(N)=C=O
  C=C(C)CC.NC#CO   ΔE 223 ± 3 kJ/mol, barrier 275 ± 3 kJ/mol
  CC/C(C)=C(\N)C(C)=O   ΔE -61 ± 3 kJ/mol, barrier 293 ± 3 kJ/mol  ([1,3] shift of a group)
  C=C(C)C(N)=C=O.CC   ΔE 76 ± 3 kJ/mol, barrier 457 ± 3 kJ/mol  (loss of ethane)

Reactions of C=CBC(=O)O/N=C/CC=O
  C=CBO/N=C/CC=O.[C-]#[O+]   ΔE -104 ± 3 kJ/mol, barrier 45 ± 3 kJ/mol  (loss of carbon monoxide)
  C=CBC(=O)O.N#CCC=O   ΔE -140 ± 3 kJ/mol, barrier 164 ± 3 kJ/mol

Reactions of C[C@@H](O)[C@@H](N)CF
  C=C(N)C(C)O.F   ΔE 35 ± 2 kJ/mol, barrier 276 ± 2 kJ/mol  (loss of hydrogen fluoride)
  C/C=C(\N)CF.O   ΔE 44 ± 2 kJ/mol, barrier 304 ± 2 kJ/mol  (loss of water)
  C=CC(N)CF.O   ΔE 72 ± 2 kJ/mol, barrier 307 ± 2 kJ/mol  (loss of water)
  CC(O)CC=N.F   ΔE 41 ± 2 kJ/mol, barrier 322 ± 2 kJ/mol  (loss of hydrogen fluoride)
  C/C(O)=C/CF.N   ΔE 51 ± 2 kJ/mol, barrier 333 ± 2 kJ/mol  (loss of ammonia)
  C[C-](O)C([NH3+])CF   ΔE 298 ± 2 kJ/mol, barrier 335 ± 2 kJ/mol  ([1,3] hydrogen shift)
  CC(O)C=N.CF   ΔE 91 ± 2 kJ/mol, barrier 361 ± 2 kJ/mol  (loss of fluoromethane)
  C.NC(C=O)CF   ΔE 62 ± 2 kJ/mol, barrier 381 ± 2 kJ/mol  (loss of methane)
  CC=O.NCCF   ΔE 74 ± 2 kJ/mol, barrier 404 ± 2 kJ/mol  (loss of acetaldehyde)